[1,3] hydrogen shift, calculated reaction energy and barrier (electronic energies, gas phase; closed-shell steps only; from a machine-learned potential, ±3 kJ/mol)

reaction energy, barrier in kJ/mol
- CC1(O)CCN=C(S)C1 → CC1(O)CCNC(=S)C1: -41, 109
- CCN1COC1(C)S → CC[NH+]1COC1(C)[S-]: 59, 115
- C=C(CN)C1=C(N)N(C)CO1 → C=C(CN)C1=C([NH-])[NH+](C)CO1: 150, 247
- O=C=C1CCC=NC1 → O=CC1=CN=CCC1: -38, 276
- C/C(O)=C(\C)C1=NNC1C → CC(=O)[C@@H](C)C1=NN[C@@H]1C: 0, 279
- C/N=C1/CC(=O)N=C1C → CNC1=CC(=O)N=C1C: -13, 293